Dissociation: 6 computed examples (electronic energies, gas phase; products in contact)

reaction energy, barrier in kcal/mol
CN1OC(=O)N1Cl | C[N+]1=NC(=O)O1.[Cl-] | +41.0 ± 2.1 | 43.5 ± 2.1
CO[C@@H](O)C[C@@](C)(N)Cl | COC(O)CC(C)=[NH2+].[Cl-] | +7.6 ± 0.6 | 24.6 ± 0.6
C/C=C(\OC)C(Br)NC(C)C | C/C=C(/C=[NH+]/C(C)C)OC.[Br-] | +3.9 ± 0.8 | 16.1 ± 0.8
O=[N+]([O-])C([O-])F | O=CF.O=N[O-] | -5.0 ± 0.4 | 0.5 ± 0.4
C/C(=C/N)NSN | CC(=N)C=[NH2+].N[S-] | +31.0 ± 2.1 | 38.3 ± 2.1
CNC(C)(S)Br | C/[NH+]=C(\C)S.[Br-] | +3.6 ± 0.5 | 14.6 ± 0.4